Computed activation energies (gas phase, no zero-point energy; relative to separate molecules; closed-shell steps only; from a machine-learned potential, ±0.7 kcal/mol)

Reactions of CP(C)C.N[SiH2]Cl

| product | barrier (kcal/mol) | kind |
|---|---|---|
| C.CP(C)N[SiH2]Cl | 84 |  |

---

Reactions of C=CC(=C)C.NC(=O)[SiH2]Cl

| product | barrier (kcal/mol) | kind |
|---|---|---|
| C/C=C(/C)C[SiH](Cl)C(N)=O | 26 | addition |
| CC(C)=CC[SiH](Cl)C(N)=O | 28 | addition |
| CC1=CCOC(N)([SiH2]Cl)C1 | 34 | [4+2] cycloaddition |
| CC1=CCC(N)([SiH2]Cl)OC1 | 38 | [4+2] cycloaddition |
| C=CC(C)(C)OC(=N)[SiH2]Cl | 41 | addition |
| C=C(C)CCOC(=N)[SiH2]Cl | 47 | addition |
| C=CC(=C)COC(N)[SiH2]Cl | 54 | addition |